Computed reactant, transition state and product (gas phase, no zero-point energy; ±0.6 kcal/mol)

C#CC(=C=N)COC → C#CC(=C)C#N.CO (loss of methanol)

Reactant (Å):
C 0.562 2.748 1.909
C 0.296 1.977 1.017
C -0.033 1.038 0.002
C 0.074 1.376 -1.274
N 0.047 1.698 -2.449
C -0.457 -0.366 0.357
O 0.344 -1.283 -0.353
C -0.063 -2.611 -0.107
H 0.798 3.433 2.684
H 0.902 1.546 -2.978
H -1.511 -0.528 0.106
H -0.340 -0.501 1.437
H 0.024 -2.859 0.955
H 0.590 -3.260 -0.682
H -1.100 -2.770 -0.419

Transition state (Å), 39.8 kcal/mol above it:
C 0.675 2.779 2.208
C 0.231 2.083 1.323
C -0.325 1.248 0.331
C -0.226 1.411 -1.017
N -0.093 0.940 -2.111
C -0.452 -0.238 0.499
O 0.461 -0.891 -0.493
C 0.054 -2.209 -0.881
H 1.066 3.399 2.974
H 0.393 -0.104 -1.453
H -1.443 -0.639 0.281
H -0.104 -0.548 1.479
H 0.083 -2.855 -0.008
H 0.766 -2.552 -1.622
H -0.950 -2.186 -1.301

Product (Å), at -15.4 kcal/mol:
C 0.005 3.799 2.032
C -0.005 2.702 1.533
C -0.018 1.409 0.924
C 0.304 1.344 -0.479
N 0.561 1.253 -1.604
C -0.309 0.274 1.579
O 0.013 -1.746 -0.969
C 0.041 -2.948 -1.719
H 0.010 4.764 2.475
H 0.249 -1.016 -1.548
H -0.302 -0.672 1.057
H -0.548 0.310 2.631
H -0.182 -3.759 -1.032
H 1.024 -3.127 -2.159
H -0.709 -2.949 -2.511

Changing bonds at start, saddle and product (Å; atoms numbered as listed): N5–H10 1.02, 1.33, 2.29; C6–O7 1.41, 1.50, 3.27; O7–H10 3.90, 1.24, 0.96